Calculated relative energies of isomers, kJ/mol (electronic energies, gas phase; best shapes found; from a machine-learned potential, ±3 kJ/mol)

C[C@]1(O)CCN[C@@]1(Cl)C(=O)O  0
CC(=O)CCNC(Cl)C(=O)O  25
C=C[C@](C)(O)[C@](N)(Cl)C(=O)O  56

---

C=C(C)/C=C1\OCP1F  0
CC1=CC2(C1)OCP2F  42
C=C(C)C(F)C1=PCO1  103